Calculated reactions, lowest barriers found (gas phase, electronic energies; reactants and products apart; closed-shell steps only; machine-learned potential)

# C/C=C/CC(=O)P

| product | reaction energy (kcal/mol) | barrier (kcal/mol) | kind |
|---|---|---|---|
| C/C=C/CC(O)=P | 5.6 ± 0.5 | 47.5 ± 0.5 | [1,3] hydrogen shift |
| CC1CCC(=O)P1 | -21.1 ± 0.5 | 47.5 ± 0.5 |  |
| C=CCC.O=C=P | 12.2 ± 0.5 | 49.8 ± 0.5 |  |
| C=C[C@H]1C[C@]1(O)P | 20.0 ± 0.5 | 58.2 ± 0.5 |  |
| C/C=C/C.O=C=P | 9.8 ± 0.5 | 75.0 ± 0.5 |  |

---

# C#CN[SiH](N)SC

| product | reaction energy (kcal/mol) | barrier (kcal/mol) | kind |
|---|---|---|---|
| C#C[N-][SiH]([NH3+])SC | 29.0 ± 0.5 | 42.3 ± 0.5 | [1,3] hydrogen shift |
| CS[SiH](N)C=C=N | -4.8 ± 0.5 | 42.8 ± 0.5 | [1,3] shift of a group |
| C=C=N[SiH](N)SC | -15.7 ± 0.5 | 73.8 ± 0.5 |  |

---

# CCC1(C)C=N1

| product | reaction energy (kcal/mol) | barrier (kcal/mol) | kind |
|---|---|---|---|
| [C-]#[N+]C(C)CC | -21.7 ± 0.4 | 41.3 ± 0.4 |  |
| CCC(C)C#N | -42.7 ± 0.4 | 44.6 ± 2.1 |  |
| C/C=C(/C)C=N | -25.3 ± 0.4 | 50.1 ± 2.1 |  |

---

# C=N[C@]1(N)OCCO[C@H]1C

| product | reaction energy (kcal/mol) | barrier (kcal/mol) | kind |
|---|---|---|---|
| C=NC(=N)C(C)OCCO | 9.6 ± 0.7 | 53.9 ± 0.7 |  |
| C=N.CC1OCCOC1=N | 16.5 ± 0.7 | 63.4 ± 0.7 |  |

---

# CO[C@]1(N)CC[C@@H]1SN

| product | reaction energy (kcal/mol) | barrier (kcal/mol) | kind |
|---|---|---|---|
| COC(=N)CCCSN | -16.2 ± 0.6 | 55.6 ± 0.6 |  |
| CO.N=C1CCC1SN | 15.5 ± 0.6 | 58.8 ± 0.6 | loss of methanol |
| COC1(N)CCC1=S.N | 7.5 ± 0.6 | 59.3 ± 0.6 | loss of ammonia |
| CCC(SN)C(=N)OC | -16.4 ± 0.6 | 74.9 ± 0.7 |  |
| COC(N)(C=S)CCN | -2.2 ± 0.6 | 76.5 ± 2.1 |  |

---

# CN1CC1S.O=C(Cl)/N=N\Br

| product | reaction energy (kcal/mol) | barrier (kcal/mol) | kind |
|---|---|---|---|
| CN1CC1SC(=O)/N=N\Br.Cl | -12.8 ± 0.8 | 24.0 ± 0.8 |  |
| CN1CC1S[NH+](Br)/N=C(\[O-])Cl | 1.6 ± 0.8 | 33.4 ± 2.1 | addition |